Calculated reactions (gas phase, no zero-point energy; relative to separate molecules; closed-shell steps only)

reaction, barrier (kcal/mol)
CCC1=CPC1(C)N>>CC/C(C=P)=C(/C)N,16.7 ± 0.6
CCC1=CPC1(C)N>>CCC1=C[P-]C1(C)[NH3+],46.2 ± 0.6
CCC1=CPC1(C)N>>CC[C@]12CP1[C@@]2(C)N,56.9 ± 2.1
CCC1=CPC1(C)N>>CC[C@]12CP[C@@]1(C)N2,77.4 ± 0.6
CCC1=CPC1(C)N>>CC[C@H]1C=P[C@]1(C)N,85.8 ± 2.1
CCC1(NC)CO1>>CC/C(CO)=N\C,27.8 ± 0.5
CCC1(NC)CO1>>CCC(C=O)NC,33.5 ± 0.5
CCC1(NC)CO1>>C/C=C(/CO)NC,38.6 ± 0.5
CCC1(NC)CO1>>CC/C(CO)=N/C,58.1 ± 0.5
CCC1(NC)CO1>>CC/C(=N\C)OC,59.1 ± 0.5
C[C@H]1N[C@@H]1C=S.NSC=C=S>>C[C@H]1N[C@@H]1[C@H]([S-])[C@@H](C#[S+])SN,16.4 ± 0.8
C[C@H]1N[C@@H]1C=S.NSC=C=S>>C[C@H]1N/C1=C/S[C@@H](C=S)SN,39.3 ± 0.8
C/C=C1/CSS1.CC(=N)C(N)=O>>C=C[C@]1([C@](C)(N)C(N)=O)CSS1,33.0 ± 0.9
C/C=C1/CSS1.CC(=N)C(N)=O>>CC1=C(N)O[C@]2(CSS2)[C@@H](C)N1,42.7 ± 2.2
C/C=C1/CSS1.CC(=N)C(N)=O>>C=C[C@]1(O[C@@H](N)C(C)=N)CSS1,59.7 ± 0.9
C/C=C1/CSS1.CC(=N)C(N)=O>>CC(=N)C(=N)O[C@H](C)[C@@H]1CSS1,61.9 ± 0.9
C[C@H](C=O)[C@@](C)(CN)CS>>C[C@@H]1[C@@H](O)SC[C@]1(C)CN,45.3 ± 0.7
C[C@H](C=O)[C@@](C)(CN)CS>>C/C(=C/N)CS.C/C=C/O,60.3 ± 0.7
C[C@H](C=O)[C@@](C)(CN)CS>>CCC(C)(CN)CSC=O,77.2 ± 0.7
C[C@H](C=O)[C@@](C)(CN)CS>>CCC(C)(CS)CNC=O,80.1 ± 0.7
C[C@H](C=O)[C@@](C)(CN)CS>>C=N.C[C@H](C=O)[C@H](C)CS,107.7 ± 0.7
CS[C@H]1N[C@@H](C)[C@]1(C)S>>CSCNC(C)C(C)=S,65.6 ± 0.7
CS[C@H]1N[C@@H](C)[C@]1(C)S>>CCNC(SC)C(C)=S,66.2 ± 0.6
CS[C@H]1N[C@@H](C)[C@]1(C)S>>CSC1=C(C)C(C)N1.S,73.7 ± 2.1
CS[C@H]1N[C@@H](C)[C@]1(C)S>>C.CS[C@H]1N[C@@H](C)C1=S,90.9 ± 2.1
C=CC(C=C)CO>>C=C/C=C/C.C=O,43.8 ± 0.3
C=CC(C=C)CO>>C=C/C=C\C.C=O,43.9 ± 0.3
C=CC(C=C)CO>>OC[C@@H]1[C@@H]2CC[C@H]12,65.2 ± 2.0
C=CC(C=C)CO>>C=CC(=C)C=C.O,66.9 ± 0.3
C=CC(C=C)CO>>C=C[C@H]1CO[C@@H]1C,69.9 ± 0.3
C=CC(C=C)CO>>C=C[C@H]1CO[C@H]1C,70.1 ± 0.3
C=CC(C=C)CO>>C#C.C/C=C\CO,72.1 ± 0.3
C=CC(C=C)CO>>C=CC1CCOC1,75.8 ± 0.3
C=CC(C=C)CO>>C=CCC=C.C=O,92.0 ± 0.3
CNC(=C/O)/C(=C\O)OC>>CN/C(CO)=C(/C=O)OC,25.2 ± 0.7
CNC(=C/O)/C(=C\O)OC>>CN[C@@]1(C=O)[C@@H](O)[C@H]1OC,67.9 ± 2.1
CNC(=C/O)/C(=C\O)OC>>C=O.CNC(=C=CO)CO,70.8 ± 0.7
CNC(=C/O)/C(=C\O)OC>>CNC(C=O)/C(=C\O)OC,77.2 ± 0.7
CC1SCCCS1>>C=CSCCCS,69.7 ± 0.5
CC1SCCCS1>>C=CCSC(C)S,79.0 ± 2.1
CC1SCCCS1>>C1CSC1.CC=S,80.0 ± 2.1
CC1SCCCS1>>C[C@H]1SC[C@@H](C)S1,91.8 ± 0.5
CS[C@]1(O)C[C@H]2/C(=N\N)[C@H]21>>CSC1(O)C=C(N=N)CC1,42.2 ± 2.1
CS[C@]1(O)C[C@H]2/C(=N\N)[C@H]21>>CSC(=O)CC1C=C1NN,44.6 ± 0.7
CS[C@]1(O)C[C@H]2/C(=N\N)[C@H]21>>CS.N/N=C1\[C@@H]2CC(=O)[C@H]12,49.3 ± 0.7
CS[C@]1(O)C[C@H]2/C(=N\N)[C@H]21>>CSC(=O)[C@@H]1/C(=N/N)[C@@H]1C,66.2 ± 2.1
CS[C@]1(O)C[C@H]2/C(=N\N)[C@H]21>>CS.N/N=C1\[C@@H]2C=C(O)[C@H]12,66.3 ± 0.8
CCC1=CCC(O)O1>>CCC(=O)CCC=O,41.3 ± 0.4
CCC1=CCC(O)O1>>CC/C(O)=C/CC=O,45.5 ± 0.3
CCC1=CCC(O)O1>>CCc1ccco1.O,63.7 ± 0.3
CCC1=CCC(O)O1>>C/C=C(/CC)OC=O,67.5 ± 0.3
CCC1=CCC(O)O1>>CCC(=O)C/C=C\O,77.8 ± 0.4
C#CC=C=NC.N[C@H](F)[C@@H]1C=N1>>C/N=C1\C=C=CN2[C@H]([C@H](N)F)[C@@H]12,31.0 ± 0.9